[R]CC(=O)F with acetaldehyde enolate (loss of fluoride): calculated barriers against R (gas phase, electronic energies; relative to the pair in contact; products in contact; closed-shell steps only; lowest routes found; from a machine-learned potential, ±3 kJ/mol)

R = chloromethyl: C=C[O-].O=C(F)CCCl → C=COCCCl.[C-]#[O+].[F-]

R,barrier / kJ/mol,reaction energy / kJ/mol
H,219,106
vinyl,221,71
propargyl,226,84
chloromethyl,231,82
tert-butyl,250,80